Lowest calculated barriers found (gas phase, electronic energies; relative to separate molecules)

# C=CC(=C)OC.NC[SiH2]Cl
  C/C=C(\C[SiH](Cl)CN)OC   activation energy 1.26 ± 0.03 eV   energy change -1.35 ± 0.03 eV
  CO/C(C)=C/C[SiH](Cl)CN   activation energy 1.55 ± 0.03 eV   energy change -1.39 ± 0.03 eV
  C/C=C(\CC(N)[SiH2]Cl)OC   activation energy 1.96 ± 0.03 eV   energy change -0.90 ± 0.03 eV
  CO/C(C)=C/CC(N)[SiH2]Cl   activation energy 1.96 ± 0.09 eV   energy change -1.02 ± 0.03 eV
  C=C(CCNC[SiH2]Cl)OC   activation energy 2.05 ± 0.03 eV   energy change -0.72 ± 0.03 eV
  C/C=C(/C[SiH](Cl)CN)OC   activation energy 2.07 ± 0.03 eV   energy change -1.31 ± 0.03 eV